[1,3] shift of a group, calculated barrier and reaction energy (gas phase, electronic energies; closed-shell steps only; machine-learned potential)

(barrier, reaction energy; kcal/mol)
C1=C2CCC1COC2 | C=C1COC[C@@H]2C[C@H]12 | 61.8 ± 2.0 | -26.0 ± 0.3
CC(=N)OC(F)(F)F | CC(=O)NC(F)(F)F | 65.6 ± 0.6 | -13.0 ± 0.6
N=C(F)C[SiH3] | C=C(F)N[SiH3] | 54.8 ± 0.3 | -2.3 ± 0.3
N=CCC=O | C=CNC=O | 46.2 ± 0.4 | -12.2 ± 0.3
C=CSC(=O)Br | O=C(Br)CC=S | 63.3 ± 0.5 | 2.0 ± 0.4
C=C(O)C(C)(O)OC | CO/C(C)=C(\O)CO | 71.8 ± 0.3 | 8.9 ± 0.3